Isomers, calculated energies in kJ/mol (electronic energies, gas phase; best shapes found; ±3 kJ/mol)

| isomer | energy |
|---|---|
| CB(C)C1=C(C)CC=N1 | 0 |
| C=C1CCN=C1B(C)C | 21 |
| C=C1CC=[NH+]C1=[B-](C)C | 75 |
| C=[B-](C)C1=[NH+]CCC1=C | 101 |
| C=C=C(/N=C\C)B(C)C | 139 |

---

| isomer | energy |
|---|---|
| COC#CCOC(=N)S | 0 |
| COC#CCO/C=N/S | 46 |
| COC#CCO/C=[NH+]\[S-] | 92 |
| COC#CCOC1NS1 | 102 |